Loss of hydrogen bromide, calculated barrier and reaction energy (gas phase, electronic energies; products apart; closed-shell steps only; ±0.6 kcal/mol)

barrier, reaction energy in kcal/mol
C/C=C(/N)CSCC(S)Br → Br.C/C=C(/N)CSCC=S: 38, 17
OC(Br)=C1CCC1 → Br.O=C=C1CCC1: 43, 14
C/C(O)=C(\CBr)N(C)O → Br.C=C(O)C(=C)N(C)O: 45, 23
CC(Br)(CO)CBr → Br.C/C(=C\Br)CO: 49, 24
C[C@@H]1C[C@](C)(Br)[C@]1(Cl)Br → Br.C=C1C[C@@H](C)[C@@]1(Cl)Br: 56, 22
CC(=S)O/C(C)=C(/C)Br → Br.C=C=C(C)OC(C)=S: 78, 36